Isomers by computed energy, kJ/mol (electronic energies, gas phase; best shapes found)

| isomer | energy |
|---|---|
| CP(F)C1CCC(N)=C1Cl | 0 |
| CP1C(Cl)=C(N)CCC1F | 89 ± 3 |
| C=CC(F)P(C)/C(Cl)=C/N | 179 ± 3 |
| CP1C(Cl)=C([NH3+])[CH-]CC1F | 325 ± 3 |

| isomer | energy |
|---|---|
| O=C(O)[C@@]1(S)C(=S)CC[C@@H]1O | 0 |
| O=C1CCC(=S)C(O)(O)C1S | 21 ± 3 |
| O=C(O)/C(S)=C(/O)CCC=S | 37 ± 3 |
| OC1=C(S)C(O)(O)C(=S)CC1 | 38 ± 3 |
| CCC(=S)C(O)(O)C(S)=C=O | 124 ± 3 |

| isomer | energy |
|---|---|
| CC(=O)C(Br)COC(F)(F)F | 0 |
| O=CCC(Br)COC(F)(F)F | 19 ± 3 |
| OC/C=C(\Br)COC(F)(F)F | 76 ± 3 |
| FC(F)(F)OC[C@@H](Br)[C@@H]1CO1 | 113 ± 3 |

| isomer | energy |
|---|---|
| C[C@@H]1NN[C@@H](C)C1O | 0 |
| CCNNC(C)C=O | 39 ± 2 |
| C[C-]1N[NH2+][C@@H](C)[C@H]1O | 285 ± 2 |
| C/C=N/NC(C)[CH-][OH2+] | 345 ± 2 |

| isomer | energy |
|---|---|
| C=C1C[NH2+]C([S-])=C1CF | 0 |
| C=C(CN)C(=C=S)CF | 35 ± 3 |
| NCC1=C(CF)C(=S)C1 | 35 ± 3 |
| C=C(C=[NH2+])/C(=C/[S-])CF | 112 ± 9 |

| isomer | energy |
|---|---|
| CN1N=CCC1C=O | 0 |
| CN1CC(C=O)C=N1 | 6 ± 2 |
| C=C(C=O)/C=N\NC | 63 ± 2 |
| C=C(/C=C\O)/N=N/C | 70 ± 2 |
| CN/N=C/CC=C=O | 73 ± 2 |
| C/N=N/[C@@H]1C[C@H]1C=O | 84 ± 2 |
| CN/N=C1\CC1C=O | 147 ± 2 |

| isomer | energy |
|---|---|
| CC(C)[Si](C)(C)Br | 0 |
| CC(Br)[Si](C)(C)C | 111 ± 2 |
| C[Si](C)(C)CCBr | 115 ± 2 |

| isomer | energy |
|---|---|
| CC[C@@H]1C[C@@H](C)COC1=O | 0 |
| CC[C@@H]1C[C@H](C)COC1=O | 0 |
| CCC1=C(O)OCC(C)C1 | 69 ± 2 |
| C[C@@H]1CO[C@@H](O)C2(CC2)C1 | 113 ± 2 |
| CCC(=C=O)CC(C)CO | 133 ± 2 |

| isomer | energy |
|---|---|
| C[C@@H]1N(C)C(=O)[C@@]1(C)CN | 0 |
| CCC1(C)CNN(C)C1=O | 33 ± 3 |
| C=NN(C)C(=O)C(C)CC | 81 ± 3 |

| isomer | energy |
|---|---|
| COc1ccc(CC(Br)CN)cc1 | 0 |
| COC1=C[C@@H]2NC[C@H](Br)C[C@H]2C=C1 | 74 ± 4 |
| COc1ccc(C[C-](Br)C[NH3+])cc1 | 262 ± 4 |